Loss of acetaldehyde, calculated (gas phase, no zero-point energy; products apart, ions in contact; closed-shell steps only; machine-learned potential)

barrier, reaction energy in kcal/mol
CCOC(C=S)CO>>CC=O.OC/C=C/S  39.1 ± 0.6  5.3 ± 0.6
C=C=C=C(CO)C(C)O>>C=CC#CCO.CC=O  45.4 ± 0.4  8.6 ± 0.4
C=NCOCC>>C=NC.CC=O  45.9 ± 0.4  6.6 ± 0.4
C=C=N[C@](N)(OC=C)[C@H](O)Br>>C=C=N/C(N)=C(\O)Br.CC=O  49.0 ± 0.8  10.0 ± 0.8
CO/C=C(\Br)C(C)O>>CC=O.CO/C=C\Br  74.9 ± 0.6  16.5 ± 0.6
CC(=[OH+])C(C)(C)O>>CC(C)=[OH+].CC=O  76.8 ± 0.3  -3.0 ± 0.3
CCC1(NC)OCCO1>>CC=O.CCC(=O)NC  86.0 ± 0.6  -7.4 ± 0.6
CC(O)B1COCP1>>B1COCP1.CC=O  91.6 ± 0.7  19.0 ± 0.6
C[C@H](O)[C@]1(C)CC=N[C@H]1O>>CC=O.C[C@H]1CC=N[C@H]1O  92.1 ± 0.7  16.0 ± 0.7
CC(=O)C(C)(O)CCN>>CC(=O)CCN.CC=O  95.8 ± 0.6  17.3 ± 0.6